Isomers, calculated energies in kJ/mol (gas phase, electronic energies; best shapes found; from a machine-learned potential, ±2 kJ/mol)

C/N=C(C)/C=C(\C)S  0
C=NC(C)/C=C(/C)S  13
C=C1SC1N(C)CC  60
C=C(S)[C@H]1[C@H](C)N1C  80